[1,5] shift of a group, calculated (gas phase, electronic energies; closed-shell steps only; machine-learned potential)

reaction energy, barrier in kJ/mol
- N[C@@H]1[C@H]2C=C(N=O)[C@@]12Br → N[C@H]1ON=C2C=C[C@@]21Br: -122 ± 3, 28 ± 3
- Cc1cc2oc1SCC2 → CC1=CC2(CC2)OC1=S: -244 ± 3, 61 ± 3
- N[C@@H]1[C@H]2C=C(N=O)[C@@]12Br → N[C@@H]1C=CC2=NO[C@]21Br: -123 ± 3, 79 ± 3
- Cc1cc2oc1SCC2 → C=C1C=C(C)C2(CS2)O1: -234 ± 3, 86 ± 3
- C=N/C(=N\C(=S)BN)NO → NBC/N=C(\N=C=S)NO: -63 ± 3, 94 ± 3
- CN1C=C1N=O → CO/N=C1C=N/1: -153 ± 2, 180 ± 2
- CCC1=C(C)C(O)=CC1C → CCC1(C)C=CC(O)=C1C: 9 ± 2, 195 ± 2
- C#CN=C=C(C)/C=C/C → C#CC(C)/C=C(/C)C#N: -146 ± 3, 202 ± 3
- C=C/C(Cl)=C(/C)OC → CC/C=C(/Cl)C(C)=O: -89 ± 2, 229 ± 3
- CC/C=C\C=[O+]/C(C)=O → CCC(C)/C=C\OC#[O+]: 116 ± 2, 258 ± 2
- C=CN=C=CC(=O)CB[SiH3] → C=CO/C(=C\C#N)CB[SiH3]: -40 ± 3, 263 ± 3
- C[SiH2]/C(C)=C(\C=C\Br)C(C)=S → CC(=[SiH2])/C(=C\C(C)Br)C(C)=S: 97 ± 3, 304 ± 3